Isomers, calculated energies in kcal/mol (gas phase, electronic energies; best shapes found)

CC(=O)C1=NCC(O)O1  0.0
CC(=O)/C(O)=N/CC=O  11.8 ± 0.6
CC(=O)/C(O)=N/C=C/O  17.0 ± 0.6
CC(=O)C(=O)N1CC1O  19.9 ± 0.6
C=C(O)C(=O)N1CC1O  25.8 ± 0.6

---

O=C1OCCC1CO  0.0
O=C1OCC1CCO  17.2 ± 0.3
OCC1=C(O)OCC1  25.7 ± 0.3
O=C=C(CO)CCO  33.3 ± 0.3
O=C[C@]1(CO)C[C@@H]1O  37.1 ± 0.3

---

CC(=O)N/C(N)=C\C(N)=O  0.0
CC(=O)NC(=N)CC(N)=O  4.5 ± 0.7
C/C(O)=N\C(=N)CC(N)=O  18.4 ± 0.7

---

C=C(N)N[SiH3]  0.0
NC1C[SiH2]N1  2.0 ± 0.3
N=C(N)C[SiH3]  3.3 ± 0.3
NC(N)=C[SiH3]  8.0 ± 0.4
NC(=[NH2+])C[SiH2-]  37.0 ± 0.4
C=C([NH-])[NH2+][SiH3]  46.0 ± 0.4

---

N/C=C\C(=O)O  0.0
N=CCC(=O)O  9.0 ± 0.4
N=CC=C(O)O  29.0 ± 0.4

---

CCCN[Si](C)=S  0.0
C[C@H]1CN[Si@@H](C)S1  2.6 ± 0.5
C[SiH]1NCCCS1  3.1 ± 0.5
C=CCS[SiH](C)N  13.3 ± 0.5
C=CCN[SiH](C)S  18.6 ± 0.5
C=N[SiH](C)SCC  22.2 ± 0.5
C=CC[NH2+][SiH](C)[S-]  27.9 ± 0.5

---

CC(=O)C(=N)Cc1cccs1  0.0
N=C(Cc1cccs1)C1CO1  28.7 ± 0.8
[NH-]/C(=C\[C@H]1C=CC=[S+]1)[C@@H]1CO1  86.6 ± 2.1

---

C/N=C1/C=C(C)CC1  0.0
C=NC1=CC(C)CC1  9.2 ± 0.6
C/N=C1/CC[C@H]2C[C@@H]12  13.5 ± 0.6
C[C@H]1CCC2=NC[C@H]21  24.8 ± 0.6
C=CC(C)C=C=NC  34.7 ± 0.6
C=N[C@H]1[C@H]2C[C@@H](C)[C@H]21  45.7 ± 0.6

---

FC1C[SiH2]N1  0.0
C=C(F)N[SiH3]  8.0 ± 0.4
N=C(F)C[SiH3]  10.3 ± 0.4
[NH2+]=C(F)C[SiH2-]  51.8 ± 0.4

---

N=C1CCC(Cl)C1  0.0
C=C/C(N)=C/CCl  16.8 ± 0.5
C=CC(=N)CCCl  17.6 ± 0.5
C=C/C(N)=C\CCl  19.0 ± 0.5
C[C@H]1C(=N)C[C@H]1Cl  20.6 ± 0.5
C=C[C@]1(N)C[C@@H]1Cl  34.0 ± 0.5
C=C=C(N)CCCl  34.8 ± 0.5
CC1N=C1CCCl  37.8 ± 0.5